Lowest calculated barriers found (electronic energies, gas phase; products apart, ions in contact; closed-shell steps only)

reactant: C=C(SC(C)=N)C(C)Br
product: CC#N.CC(=S)C(C)Br
reaction energy: 3.7 ± 0.6 kcal/mol
barrier: 30.4 ± 0.6 kcal/mol

reactant: C=C(SC(C)=N)C(C)Br
product: Br.C=CC(=C)SC(C)=N
reaction energy: 19.0 ± 0.7 kcal/mol
barrier: 55.4 ± 0.7 kcal/mol

reactant: C=C(SC(C)=N)C(C)Br
product: C=C=N.CC(=S)C(C)Br
reaction energy: 31.6 ± 0.6 kcal/mol
barrier: 59.1 ± 0.7 kcal/mol

reactant: C=C(SC(C)=N)C(C)Br
product: C=C=C(C)Br.CC(N)=S
reaction energy: 27.3 ± 0.6 kcal/mol
barrier: 61.7 ± 2.1 kcal/mol

reactant: C=C(SC(C)=N)C(C)Br
product: C=C(N)SC(=C)C(C)Br
reaction energy: 7.6 ± 0.6 kcal/mol
barrier: 66.6 ± 0.6 kcal/mol

reactant: C=C(SC(C)=N)C(C)Br
product: CC(=N)CC(=S)C(C)Br
reaction energy: -2.0 ± 0.6 kcal/mol
barrier: 70.8 ± 0.6 kcal/mol

* * *

reactant: COCC(C=O)/C=[O+]/C(C)=O
product: C/C1=[O+]/COCC(C=O)CO1
reaction energy: -12.3 ± 0.4 kcal/mol
barrier: 15.8 ± 0.4 kcal/mol

reactant: COCC(C=O)/C=[O+]/C(C)=O
product: COC/C=C\OC(C)=[OH+].[C-]#[O+]
reaction energy: -4.2 ± 0.5 kcal/mol
barrier: 26.9 ± 0.5 kcal/mol

reactant: COCC(C=O)/C=[O+]/C(C)=O
product: CO[C@@H]1[O+]=C(C)OC[C@@H]1C=O
reaction energy: -25.7 ± 0.4 kcal/mol
barrier: 34.7 ± 0.4 kcal/mol

* * *

reactant: N#C[C@@H]1[C@H]2C/C(=C/Cl)[C@@H]1NO2
product: N=C=CC1C/C(=C/Cl)C=NO1
reaction energy: 18.9 ± 0.8 kcal/mol
barrier: 50.8 ± 0.8 kcal/mol

reactant: N#C[C@@H]1[C@H]2C/C(=C/Cl)[C@@H]1NO2
product: N#C[C@@H]1[C@H]2C[C@@]3(CCl)[C@@H]1N3O2
reaction energy: -2.1 ± 0.8 kcal/mol
barrier: 77.0 ± 0.8 kcal/mol